Computed reactions and their energies (gas phase, no zero-point energy; products apart; closed-shell steps only; ±0.03 eV)

# CCO[C@@H](C)[C@H](F)CCCl

| product | reaction energy (eV) | kind |
|---|---|---|
| C=CC(F)CCCl.CCO | 0.81 | loss of ethanol |
| C/C=C(\F)CCCl.CCO | 0.67 | loss of ethanol |
| CC=O.CCC(F)CCCl | 0.16 | loss of acetaldehyde |